Calculated relative energies of isomers, eV (gas phase, no zero-point energy; best shapes found; from a machine-learned potential, ±0.03 eV)

C/C(Cl)=C1\CC2(C)CSP1C2  0.00
C=C1P2C[C@@](C)(CS2)[C@@]1(C)Cl  0.12
C=C(Cl)C(=C)P1CC(C)CS1  1.02
CC1CSP(C2=C(Cl)CC2)C1  1.12